Calculated reactions, lowest barriers found (gas phase, no zero-point energy; reactants and products apart; closed-shell steps only)

From C=C=C1C[SiH2]CN1C(N)F

| product | barrier (kcal/mol) | reaction energy (kcal/mol) | kind |
|---|---|---|---|
| C=C=C1C[SiH2]CN1C=N.F | 27.1 ± 0.7 | 8.7 ± 0.7 | loss of hydrogen fluoride |
| C=C=C1C[SiH2]CN1.N=CF | 58.3 ± 0.7 | 20.5 ± 0.7 |  |

* * *

From CCC/N=C(\C)CNO

| product | barrier (kcal/mol) | reaction energy (kcal/mol) | kind |
|---|---|---|---|
| CCCNC1(C)CN1O | 51.5 ± 0.7 | 14.0 ± 0.6 |  |
| CCC/N=C(\C)C=N.O | 55.4 ± 0.6 | -27.7 ± 0.6 | loss of water |
| C=N.CCC/N=C(\C)O | 69.4 ± 0.7 | -22.4 ± 0.6 |  |
| C=NC(=C)CNO.CC | 81.5 ± 0.6 | 27.1 ± 0.6 | loss of ethane |
| C/C=N\CCC.C=NO | 90.8 ± 2.1 | 17.0 ± 0.6 |  |

* * *

From COC/C=C/c1ccccc1

| product | barrier (kcal/mol) | reaction energy (kcal/mol) | kind |
|---|---|---|---|
| C=CCc1ccccc1.C=O | 49.9 ± 0.5 | 12.1 ± 0.5 | loss of formaldehyde |

* * *

From NC12CC1=N2

| product | barrier (kcal/mol) | reaction energy (kcal/mol) | kind |
|---|---|---|---|
| [C-]#[N+]C(=C)N | 1.3 ± 0.3 | -41.1 ± 0.3 |  |
| C=[C-][N+]#CN | 26.9 ± 0.4 | -11.3 ± 0.3 |  |

* * *

From FC/C=C/CS

| product | barrier (kcal/mol) | reaction energy (kcal/mol) | kind |
|---|---|---|---|
| FCCC1CS1 | 55.8 ± 0.4 | -4.8 ± 0.4 |  |
| F[C@H]1C[C@@H]1CS | 72.2 ± 2.0 | 8.1 ± 0.4 |  |
| C=C/C=C\F.S | 72.3 ± 0.7 | 17.0 ± 0.4 | loss of hydrogen sulfide |
| C=C/C=C/S.F | 74.3 ± 0.4 | 7.4 ± 0.4 | loss of hydrogen fluoride |
| C=C/C=C\S.F | 74.9 ± 0.4 | 7.6 ± 0.4 | loss of hydrogen fluoride |
| C=C=CCS.F | 75.9 ± 0.5 | 23.0 ± 0.4 | loss of hydrogen fluoride |

* * *

From CC1=C(P)C1C.[O-]c1n[s+]oc1F

| product | barrier (kcal/mol) | reaction energy (kcal/mol) | kind |
|---|---|---|---|
| C[C@H]1[C@]2(P)[C@]3(F)OSN=C3O[C@]12C | 0.3 ± 0.9 | -65.8 ± 0.9 | [3+2] cycloaddition |
| C[C@H]1C(=P)[C@]1(C)N1SO[C@H](F)C1=O | 6.4 ± 0.9 | -49.5 ± 0.9 | addition |

* * *

From BC(CC)OC=C=C

| product | barrier (kcal/mol) | reaction energy (kcal/mol) | kind |
|---|---|---|---|
| [BH3-]C(C)/C=[O+]/C=C=C | 24.9 ± 0.6 | 15.9 ± 0.6 |  |
| C=C1BC(CC)OC1 | 53.7 ± 0.6 | -40.2 ± 0.6 |  |
| B=CCC.C=CC=O | 54.3 ± 0.6 | 4.0 ± 0.6 |  |

* * *

From NOC[C@H]1C=C[C@H]([SiH3])S1

| product | barrier (kcal/mol) | reaction energy (kcal/mol) | kind |
|---|---|---|---|
| [SiH3][C@H]1C[C@@H]2NOC[C@@H]2S1 | 54.6 ± 0.7 | -13.6 ± 0.6 |  |
| NOCc1cccs1.[SiH4] | 54.8 ± 0.6 | 9.0 ± 0.6 |  |
| NOCC1C=CC[SiH2]S1 | 63.7 ± 0.6 | -21.6 ± 0.6 |  |
| NOC/C(S)=C/C=C\[SiH3] | 66.4 ± 0.7 | 14.3 ± 0.6 |  |
| NOCC(=S)C/C=C\[SiH3] | 66.8 ± 0.6 | 16.4 ± 0.6 |  |